[R]CCN=O ([1,2] hydrogen shift): calculated barriers against R (gas phase, electronic energies; closed-shell steps only; lowest routes found; from a machine-learned potential, ±0.018 eV)

R = trifluoromethoxy: O=NCCOC(F)(F)F → [O-]/[NH+]=C/COC(F)(F)F

barrier, eV
CSCCN=O → CSC/C=[NH+]/[O-]: 2.11
O=NCCCCl → [O-]/[NH+]=C/CCCl: 2.19
CCCCN=O → CCC/C=[NH+]/[O-]: 2.21
O=NCCBr → [O-]/[NH+]=C/CBr: 2.22
O=NCCB(O)O → [O-]/[NH+]=C/CB(O)O: 2.25
O=NCCOC(F)(F)F → [O-]/[NH+]=C/COC(F)(F)F: 2.32
O=CCCN=O → O=CC/C=[NH+]/[O-]: 2.36
O=NCCO → [O-]/[NH+]=C/CO: 2.40